Computed reactions and their energies (gas phase, electronic energies; products apart; closed-shell steps only)

# C=C1C[C@H](O)[C@@H](N)C(=C)O1
→ C=C(CC=O)O/C(C)=C\N: energy change 0.31 ± 0.03 eV
→ C#C[C@H](N)[C@@H](O)CC(C)=O: energy change 0.60 ± 0.03 eV
→ C=C1O[C@]2(C)C[C@H](O)[C@H]1N2: energy change -0.40 ± 0.03 eV
→ C=C=C[C@H](O)[C@@H](N)C(=C)O: energy change 1.02 ± 0.03 eV

---

# OC1=C(C=S)SC1
→ O=C1CS/C1=C/S: energy change -0.28 ± 0.02 eV  ([1,5] hydrogen shift)
→ C=C(O)C(=S)C=S: energy change 0.25 ± 0.02 eV  (ring opening)

---

# NS/C(N)=C1/CN1
→ N.NC(=S)C1=NC1: energy change -0.51 ± 0.02 eV  (loss of ammonia)
→ CN=C=C(N)SN: energy change -0.48 ± 0.02 eV
→ NS[C@]1(N)[C@H]2CN21: energy change 0.19 ± 0.02 eV

---

# C[C@H]1C(=N)[C@@H](O)[C@@](C)(N)[C@H]1F
→ CC(=N)[C@@H](F)[C@@H](C)/C(N)=C/O: energy change 0.60 ± 0.03 eV
→ CC1=C(N)[C@@H](O)[C@@](C)(N)[C@H]1F: energy change -0.21 ± 0.03 eV
→ CC[C@H](F)[C@](C)(N)[C@H](O)C#N: energy change 0.24 ± 0.03 eV

---

# C=CC(OF)/C(C)=C/C
→ C=CC(=O)/C(C)=C/C.F: energy change -3.49 ± 0.03 eV  (loss of hydrogen fluoride)
→ C/C=C(\C)F.C=CC=O: energy change -2.84 ± 0.03 eV
→ C/C=C(\C)C(=O)CCF: energy change -4.03 ± 0.03 eV
→ C/C=C(\C)C=O.C=CF: energy change -2.87 ± 0.03 eV

---

# CC/C=C/OC(C)(C)Br
→ Br.C=C(C)O/C=C/CC: energy change 0.93 ± 0.03 eV  (loss of hydrogen bromide)
→ C=C(C)Br.CCCC=O: energy change 0.52 ± 0.03 eV
→ CC/C=C/OC(C)CBr: energy change 0.16 ± 0.03 eV
→ C=C(C)Br.CC/C=C/O: energy change 0.90 ± 0.03 eV

---

# CC(N=S)C(=N)N
→ C/C=N/S.N#CN: energy change 0.12 ± 0.09 eV
→ C/C=N\S.N#CN: energy change 0.14 ± 0.09 eV
→ CC([NH+]=S)C(=N)[NH-]: energy change 1.26 ± 0.09 eV  ([1,4] hydrogen shift)
→ C/C=N/S.N=C=N: energy change 0.27 ± 0.09 eV
→ CC1NSNC1=N: energy change -0.52 ± 0.09 eV
→ C/C(=N\S)C(=N)N: energy change -0.98 ± 0.09 eV  ([1,3] hydrogen shift)

---

# COC1COP(C)O1
→ C=POC(CO)OC: energy change 1.47 ± 0.02 eV
→ CO/C=C\OP(C)O: energy change 0.56 ± 0.02 eV
→ C=POCC(O)OC: energy change 1.53 ± 0.02 eV
→ CO/C=C/OP(C)O: energy change 0.66 ± 0.02 eV
→ CO.CP1O[C]CO1: energy change 2.79 ± 0.02 eV  (loss of methanol)
→ CO.CP1OC=CO1: energy change 1.01 ± 0.02 eV  (loss of methanol)
→ COP(C)OCC=O: energy change 0.34 ± 0.02 eV
→ C=O.CP1OCCO1: energy change 0.85 ± 0.02 eV  (loss of formaldehyde)